Computed activation energies (gas phase, no zero-point energy; closed-shell steps only)

CCCC(Br)N(CC)SC
- C=S.CCCC(Br)NCC: activation energy 2.49 ± 0.03 eV
- C=C.CCCC(Br)NSC: activation energy 3.43 ± 0.03 eV  (loss of ethylene)
- CC/C=C\[NH+](CC)SC.[Br-]: activation energy 3.59 ± 0.03 eV  (loss of bromide)

C=C[C@H]1O[C@@]1(Cl)OC
- C=CC(Cl)C(=O)OC: activation energy 1.29 ± 0.03 eV
- COC/C=C\C(=O)Cl: activation energy 2.03 ± 0.02 eV
- C=CC(OC)C(=O)Cl: activation energy 2.69 ± 0.02 eV

CC(O)(S)C1(C)CC1
- CC(=S)C1(C)CC1.O: activation energy 1.65 ± 0.02 eV  (loss of water)
- CC(=O)C1(C)CC1.S: activation energy 1.74 ± 0.03 eV  (loss of hydrogen sulfide)
- C=C(S)C1(C)CC1.O: activation energy 2.97 ± 0.02 eV  (loss of water)
- C.CC1(C(O)=S)CC1: activation energy 3.17 ± 0.02 eV  (loss of methane)
- C=C(CC)C(C)(O)S: activation energy 3.52 ± 0.09 eV
- CC1(C(O)CS)CC1: activation energy 3.69 ± 0.02 eV

O=C(CO)/N=C/O/C=C/S
- O=C(CO)/[NH+]=C/O/C=C/[S-]: activation energy 1.78 ± 0.03 eV  ([1,6] hydrogen shift)